[1,5] shift of a group, calculated reaction energy and barrier (gas phase, electronic energies; closed-shell steps only; from a machine-learned potential)

reaction energy, barrier in kcal/mol
CC1S/C1=C(/N)N=C=NN>>C/C=C1/S/C(=N/N)N=C1N  -48 ± 1  22 ± 2
NC1=C(/N=C(/F)Cl)C(O)C=C1>>NC1=CC=CC1(O)/N=C(/F)Cl  4 ± 1  61 ± 1
C1=Nc2ncoc2CCO1>>O=C/N=C1/N=COC12CC2  17 ± 1  56 ± 1
C=C=C/N=N\CCO>>C=N/N=C\C(=C)CO  -29 ± 1  58 ± 1
CC1S/C1=C(/N)N=C=NN>>C/C=C1/S/C(=N\N)N=C1N  -48 ± 1  18 ± 1
CC1=CC(Br)=C=C1>>CC1=CC#CC1Br  15 ± 2  45 ± 2